Isomers, calculated energies in kJ/mol (electronic energies, gas phase; best shapes found)

isomer,energy
CCC(=O)NS,0
CO/C(C)=N\S,90 ± 2
COC1(C)NS1,135 ± 2
C=C(NS)OC,135 ± 2
C=C([N-]S)[OH+]C,367 ± 2

---

isomer,energy
OCCC1=COCO1,0
O=C(CCO)C1CO1,7 ± 1
O=CC1(CCO)CO1,26 ± 1
C1C[C@@H]2OCO[C@H]2O1,42 ± 1
OCCC1=[O+][CH-]OC1,195 ± 8

---

isomer,energy
CCC1=CCCCCC1=O,0
CCC1C=CCCCC1=O,8 ± 2
CCC1=CCCCC=C1O,47 ± 2
C=CCC/C=C(\C=O)CC,96 ± 2
C=CC/C=C(/CC)C(=C)O,123 ± 2
C/C=C1/[C@@H]2CCCC[C@]12O,134 ± 2

---

isomer,energy
O=C=C([O-])C=[SH+],0
O=C1O/C1=C\S,7 ± 2
O=C(C#[O+])C[S-],100 ± 9

---

isomer,energy
NCC1=COCC1(Cl)Br,0
C/N=C1/COCC1(Cl)Br,26 ± 3
Cl[C@@]1(Br)COC[C@@]12CN2,64 ± 3

---

isomer,energy
C/C=N\C(C)=N/CN,0
CCN1NCN=C1C,31 ± 2
CCN1[N-]C[NH+]=C1C,137 ± 2
C=C1[N-]CN[NH+]1CC,234 ± 2

---

isomer,energy
OCC1(CCl)OCCO1,0
OCC1(Cl)COCCO1,4 ± 3
C=COCC(O)(Cl)CO,41 ± 3
OCCO/C=C(\Cl)CO,71 ± 3

---

isomer,energy
CC1=C(C(=O)F)OCOC1,0
O=C(F)[C@@]12C[C@@H]1COCO2,46 ± 3
C=C1COCO[C@@]12O[C@@H]2F,156 ± 3

---

isomer,energy
C[C@@]1(S)NCC[C@@H]1Cl,0
C[C@@H]1NCC[C@@]1(S)Cl,10 ± 2
C=CC(S)(Cl)CCN,78 ± 2

---

isomer,energy
O=C1SNCCCC1O,0
C=CCC(O)C(=O)SN,46 ± 3
C[C@@H]1C[C@@]1(O)C(=O)SN,53 ± 3
C=CC[C@@H]1O[C@]1(O)SN,158 ± 3